[R]C1=CCC1 with hydroxyborane (addition): computed barriers for 10 substituents R (gas phase, no zero-point energy; relative to separate molecules; lowest routes found; machine-learned potential, ±0.6 kcal/mol)

R = methylthio: BO.CSC1=CCC1 → CS[C@@H]1CC[C@H]1BO

| R | barrier relative to R = H (kcal/mol) | reaction energy (kcal/mol) |
|---|---|---|
| ethyl | -1 | -35 |
| aminomethyl | -1 | -40 |
| methyl | 0 | -34 |
| H | 0 | -36 |
| dimethylphosphino | 1 | -35 |
| fluoro | 2 | -37 |
| isopropenyl | 3 | -31 |
| methylthio | 3 | -32 |
| acetamido | 4 | -40 |
| chloro | 6 | -37 |
(R = H: 12 kcal/mol)